Calculated reaction energies (gas phase, no zero-point energy; reactants and products apart; closed-shell steps only)

O=[C:1]1C[C:2]12CC(=S)C2=[S:3] → O=[C:1]1C[C:2]2=C(C(=S)C2)[S:3]1 ([1,3] shift of a group): broken C1-C2; formed C1-S3; energy change -38.7 ± 0.6 kcal/mol

O=[C:1]1[CH2:2][C:3]12CC(=S)C2=S → S=C1C[C:3](=[CH2:2])C1=S.[O+]#[C-:1] (retro-[2+1] cycloaddition): broken C1-C2, C1-C3; energy change -18.9 ± 0.6 kcal/mol

O=C1CC12C(=S)C(=[S:2])[CH2:1]2 → O=C1CC12C(=S)C([SH:2])=[CH:1]2 (rearrangement): broken C1-H3; formed S2-H3; energy change 2.6 ± 0.6 kcal/mol

C[C:2]1([CH3:1])CCC[CH:3]1C=[O:4] → C[C:2](CCC/[CH:3]=C/[OH:4])=[CH2:1] (rearrangement): broken C1-H5, C2-C3; formed O4-H5; energy change 24.2 ± 0.4 kcal/mol

CC1(C)C[CH2:1][CH2:2][CH:3]1C=[O:4] → CC(C)(C[CH:1]=[CH2:2])/[CH:3]=C\[OH:4] (rearrangement): broken C1-H5, C2-C3; formed O4-H5; energy change 28.0 ± 0.4 kcal/mol

CC1(C)CCC[CH:1]1C=[O:2] → CC1(C)CCC/[C:1]1=C/[OH:2] ([1,3] hydrogen shift): broken C1-H3; formed O2-H3; energy change 7.6 ± 0.4 kcal/mol

C[C:1]1([CH3:2])CCC[CH:3]1C=O → C[C:1](CCC[CH2:3]C=O)=[CH2:2] (rearrangement): broken C1-C3, C2-H4; formed C3-H4; energy change 16.5 ± 0.4 kcal/mol

CC1(C)CC[CH2:1][CH:2]1[CH:3]=O → CC(C)(CC[CH3:1])[CH:2]=[C:3]=O (rearrangement): broken C1-C2, C3-H4; formed C1-H4; energy change 14.8 ± 0.4 kcal/mol

C[C:1]1(C)[CH2:2]CC[CH:3]1C=O → C[C:1](C)=[C:3](C=O)CC[CH3:2] (rearrangement): broken C1-C2, C3-H4; formed C2-H4; energy change 10.7 ± 0.4 kcal/mol

C1O[P:2](N=[CH2:1])[CH:3]([CH3:4])CS1 → C(O/[P:2]=N\[CH3:1])SC[CH:3]=[CH2:4] (rearrangement): broken P2-C3, C4-H5; formed C1-H5; energy change 15.3 ± 0.6 kcal/mol

C[CH:4]1[P:2](N=[CH2:1])OCS[CH2:3]1 → C/[CH:4]=[CH:3]\SCO/[P:2]=N\[CH3:1] (rearrangement): broken P2-C4, C3-H5; formed C1-H5; energy change 14.6 ± 0.6 kcal/mol

C1O[P:2](N=[CH2:1])[CH:3]([CH3:4])CS1 → C(O/[P:2]=N/[CH3:1])SC[CH:3]=[CH2:4] (rearrangement): broken P2-C3, C4-H5; formed C1-H5; energy change 15.9 ± 0.6 kcal/mol

C=N[P:1]1[O:2]CSC[CH:3]1C → C=N/[P:1]=[C:3](\C)CSC[OH:2] (rearrangement): broken P1-O2, C3-H4; formed O2-H4; energy change 28.9 ± 0.6 kcal/mol

C=NP1OC[S:1][CH2:2][CH:3]1C → C=NP(OC[SH:1])[C:3](C)=[CH2:2] (rearrangement): broken S1-C2, C3-H4; formed S1-H4; energy change 17.3 ± 0.6 kcal/mol

C1OP([N:2]=[CH2:1])C([CH3:3])CS1 → C1OP2C(CS1)[CH2:3][CH2:1][NH:2]2 (rearrangement): broken C3-H4; formed C1-C3, N2-H4; energy change -18.1 ± 0.6 kcal/mol

C/[N:3]=[C:4]1\CC1=O.N/[C:1](C=O)=C/[SH:2] → C[N:3]([C@@:1](N)(C=O)C=[S:2])[C@H:4]1CC1=O (addition): broken S2-H5; formed C1-N3, H5-C4; energy change -16.9 ± 0.8 kcal/mol

C=C[C:1]1([Cl:2])CC[NH:3]1 → C=C[C:1]1=[N:3]CC1.[ClH:2] (loss of hydrogen chloride): broken C1-Cl2, N3-H4; formed Cl2-H4; energy change 12.6 ± 0.5 kcal/mol

C=C[C:1]1([Cl:2])NC[CH2:3]1 → C=C[C:1]1=[CH:3]CN1.[ClH:2] (loss of hydrogen chloride): broken C1-Cl2, C3-H4; formed Cl2-H4; energy change 22.0 ± 0.5 kcal/mol

C=[CH:1][C:2]1([Cl:3])CCN1 → C=[C:1]=[C:2]1CCN1.[ClH:3] (loss of hydrogen chloride): broken C1-H4, C2-Cl3; formed Cl3-H4; energy change 34.4 ± 0.5 kcal/mol

C=C[C:1]1(Cl)[CH2:2][CH2:3][NH:4]1 → C=C[C:1](Cl)=[NH:4].[CH2:2]=[CH2:3] (retro-[2+2] cycloaddition): broken C1-C2, C3-N4; energy change 10.1 ± 0.5 kcal/mol

C=C[C:1]1([Cl:2])N[CH2:4][CH2:3]1 → C=C[C:1](N[CH2:4][Cl:2])=[CH2:3] (rearrangement): broken C1-Cl2, C3-C4; formed Cl2-C4; energy change -8.2 ± 0.5 kcal/mol

CCC1=[CH:1][CH2:2][O:3][CH:4]1CC → CC/C([CH2:1][CH:2]=[O:3])=[CH:4]/CC (rearrangement): broken C2-H5, O3-C4; formed C1-H5; energy change 2.2 ± 0.4 kcal/mol

CC[C:1]1=[CH:2]COC1C[CH3:3] → CC[C@@:1]12[C@@H](C[CH2:3]1)OC[CH2:2]2 (rearrangement): broken C3-H4; formed C1-C3, C2-H4; energy change 4.7 ± 0.4 kcal/mol

CN(C)[C@:1]([C@H](F)S)([Cl:2])[CH2:3]N → CN(C)/[C:1](C(F)S)=[CH:3]\N.[ClH:2] (loss of hydrogen chloride): broken C1-Cl2, C3-H4; formed Cl2-H4; energy change 12.6 ± 0.7 kcal/mol

CN(C)[C@](Cl)(CN)[C@H:1]([F:2])[SH:3] → CN(C)C(Cl)(CN)[CH:1]=[S:3].[FH:2] (loss of hydrogen fluoride): broken C1-F2, S3-H4; formed F2-H4; energy change 12.3 ± 0.7 kcal/mol

CN(C)[C@:1](Cl)(CN)[C@H:2](F)[SH:3] → CN(C)[CH:1](Cl)CN.F[CH:2]=[S:3] (fragmentation): broken C1-C2, S3-H4; formed C1-H4; energy change 16.7 ± 0.7 kcal/mol

CNC[N:1]=O.C[N:2]1[O:3][C:4]1(F)S → CNC/[N+:1]([O-])=[N:2]/C.F[C:4](S)=[O:3] (exchange): broken N2-O3, N2-C4; formed N1-N2; energy change -66.8 ± 0.8 kcal/mol